Calculated reactions, lowest barriers found (gas phase, no zero-point energy; products apart; closed-shell steps only)

reaction, barrier, reaction energy (kJ/mol)
CC1C/C1=C\C(=N)CCl -> C/C=C1\C=C(CCl)NC1 | 149 ± 3 | -117 ± 3
CC1C/C1=C\C(=N)CCl -> CCCC#CC(=N)CCl | 335 ± 9 | -11 ± 3
C=C(C(=O)F)C(O)C=O -> C/C(=C/O)C(=O)F.[C-]#[O+] | 181 ± 3 | -46 ± 3
C=C(C(=O)F)C(O)C=O -> O=C(F)C1=C(O)COC1 | 244 ± 3 | -29 ± 3
C=C(C(=O)F)C(O)C=O -> C=C1C(O)=COC1(O)F | 265 ± 3 | 48 ± 3
C=C(C(=O)F)C(O)C=O -> C=C1[C@H](C=O)O[C@@]1(O)F | 277 ± 3 | 105 ± 3
C=C(C(=O)F)C(O)C=O -> C=C(C=O)C(=O)F.[C-]#[O+].[H][H] | 285 ± 3 | 124 ± 3
C=C(C(=O)F)C(O)C=O -> O=C[C@]1(O)C[C@H]1C(=O)F | 289 ± 9 | 18 ± 3
C=C(C(=O)F)C(O)C=O -> C=C(C=O)C(=O)F.C=O | 444 ± 3 | 102 ± 3
COCOC(C)(N)[SiH3] -> CC(=N)[SiH3].COCO | 199 ± 2 | 43 ± 2
COCOC(C)(N)[SiH3] -> COCOC(C)[SiH2]N | 226 ± 2 | -98 ± 2
COCOC(C)(N)[SiH3] -> CC(N)=[SiH2].COCO | 237 ± 2 | 123 ± 2
COCOC(C)(N)[SiH3] -> C.CC1(N)OCO[SiH2]1 | 302 ± 2 | -156 ± 2
COCOC(C)(N)[SiH3] -> C=O.COC(C)(N)[SiH3] | 336 ± 2 | 62 ± 2
COCOC(C)(N)[SiH3] -> C.COCOC(=N)[SiH3] | 421 ± 2 | 35 ± 2
C=N[C@]1(O)C[C@]1(C)N -> C=C(N)C/C(O)=N/C | 163 ± 3 | -92 ± 2
C=N[C@]1(O)C[C@]1(C)N -> C/N=C(\O)CC(C)=N | 173 ± 3 | -121 ± 2
C=C(C#N)CO -> C=C=C=N.C=O | 263 ± 2 | 250 ± 2
C=C(C#N)CO -> CC(C#N)C=O | 299 ± 2 | -41 ± 2
C=C(C#N)CO -> C/C(C#N)=C/O | 304 ± 2 | -40 ± 2
C=C(C#N)CO -> CC1(C#N)CO1 | 315 ± 2 | 47 ± 2
C=C(C#N)CO -> C=C1COC1=N | 347 ± 2 | 63 ± 2
C=C(C#N)CO -> C=C=C=NCO | 372 ± 2 | 180 ± 2
C=C(C#N)CO -> C=CC#N.C=O | 389 ± 2 | 84 ± 2
C=C(C#N)CO -> C=C(C#N)C=O.[H][H] | 389 ± 2 | 106 ± 2
C=NC1=C[C@H](C)[C@@H](C)P1O -> CN=C=C[C@H](C)[C@@H](C)P=O | 217 ± 3 | 94 ± 3
C=NC1=C[C@H](C)[C@@H](C)P1O -> C=N[C@H]1[C@@H]2[C@H](C)[C@]2(C)P1O | 360 ± 9 | 99 ± 3
CN(O)C(C)(C)C(C)(C)C -> C[NH+]([O-])C(C)(C)C(C)(C)C | 185 ± 3 | 55 ± 3
CN(O)C(C)(C)C(C)(C)C -> C.C/C(=[N+](/C)[O-])C(C)(C)C | 251 ± 3 | 61 ± 3
COCCOC(O)Cl -> COCCOC=O.Cl | 89 ± 2 | -14 ± 2
COCCOC(O)Cl -> COCCO.O=CCl | 192 ± 2 | 35 ± 2
COCCOC(O)Cl -> C=COC.OC(O)Cl | 299 ± 2 | 45 ± 2